Easiest reactions found, calculated (gas phase, electronic energies; products apart; closed-shell steps only; machine-learned potential)

Reactant: COC(=S)CCc1ccccc1
Product: C=O.S=CCCc1ccccc1
Barrier: 80.0 ± 0.8 kcal/mol
Reaction energy: 29.3 ± 0.8 kcal/mol

* * *

Reactant: C#CCC(=S)OCC(=O)OC
Product: COC(=O)COc1cccs1
Barrier: 54.2 ± 0.8 kcal/mol
Reaction energy: -34.2 ± 0.8 kcal/mol

Reactant: C#CCC(=S)OCC(=O)OC
Product: COC(=O)COC1C=C=CS1
Barrier: 61.7 ± 0.8 kcal/mol
Reaction energy: 39.4 ± 2.1 kcal/mol

Reactant: C#CCC(=S)OCC(=O)OC
Product: COC1(O)C=C=CC(=S)OC1
Barrier: 61.9 ± 0.8 kcal/mol
Reaction energy: 25.3 ± 0.8 kcal/mol

Reactant: C#CCC(=S)OCC(=O)OC
Product: C#CCC([S-])/[O+]=C\C(=O)OC
Barrier: 76.2 ± 0.8 kcal/mol
Reaction energy: 57.4 ± 2.2 kcal/mol

* * *

Reactant: N#Cc1ccc(CC(=S)OCC2CC2)cc1
Product: C=CCCOC(=S)Cc1ccc(C#N)cc1
Barrier: 71.0 ± 2.3 kcal/mol
Reaction energy: -5.6 ± 1.1 kcal/mol

Reactant: N#Cc1ccc(CC(=S)OCC2CC2)cc1
Product: N#Cc1ccc(CC=S)cc1.O=CC1CC1
Barrier: 74.1 ± 1.1 kcal/mol
Reaction energy: 21.6 ± 1.1 kcal/mol

* * *

Reactant: CC(=O)CCOC(=S)C[SiH3]
Product: C=C=S.CC(=O)CCO[SiH3]
Barrier: 45.6 ± 0.7 kcal/mol
Reaction energy: 13.9 ± 0.7 kcal/mol

Reactant: CC(=O)CCOC(=S)C[SiH3]
Product: CC(=O)CCO/C(S)=C/[SiH3]
Barrier: 57.8 ± 0.7 kcal/mol
Reaction energy: 15.1 ± 0.7 kcal/mol

Reactant: CC(=O)CCOC(=S)C[SiH3]
Product: C=CC(C)=O.OC(=S)C[SiH3]
Barrier: 65.8 ± 0.7 kcal/mol
Reaction energy: 14.9 ± 0.7 kcal/mol

Reactant: CC(=O)CCOC(=S)C[SiH3]
Product: C=C1CCOC(C[SiH3])SO1
Barrier: 66.7 ± 0.8 kcal/mol
Reaction energy: 30.6 ± 0.7 kcal/mol

Reactant: CC(=O)CCOC(=S)C[SiH3]
Product: C/C(O)=C/COC(=S)C[SiH3]
Barrier: 68.2 ± 0.7 kcal/mol
Reaction energy: 9.5 ± 0.7 kcal/mol

Reactant: CC(=O)CCOC(=S)C[SiH3]
Product: CC1CCO/C(=C/[SiH3])SO1
Barrier: 71.5 ± 0.7 kcal/mol
Reaction energy: 26.9 ± 0.7 kcal/mol

Reactant: CC(=O)CCOC(=S)C[SiH3]
Product: CC(=O)CC=O.[SiH3]C[C]S
Barrier: 86.0 ± 0.7 kcal/mol
Reaction energy: 68.8 ± 0.7 kcal/mol

* * *

Reactant: CC(C)CC(=S)OCP(C)C
Product: CC(C)/C=C(\S)OCP(C)C
Barrier: 69.0 ± 0.8 kcal/mol
Reaction energy: 17.2 ± 0.8 kcal/mol

Reactant: CC(C)CC(=S)OCP(C)C
Product: CC(C)C=C=S.CP(C)CO
Barrier: 76.2 ± 0.8 kcal/mol
Reaction energy: 35.2 ± 0.8 kcal/mol

* * *

Reactant: CP(C)COC(=S)CCl
Product: CP(C)CSC(=O)CCl
Barrier: 46.3 ± 0.6 kcal/mol
Reaction energy: -14.1 ± 0.6 kcal/mol

Reactant: CP(C)COC(=S)CCl
Product: CP(C)CO/C(S)=C\Cl
Barrier: 58.6 ± 0.6 kcal/mol
Reaction energy: 16.5 ± 0.6 kcal/mol

Reactant: CP(C)COC(=S)CCl
Product: CP(C)C=O.S=CCCl
Barrier: 69.2 ± 0.6 kcal/mol
Reaction energy: 22.1 ± 0.6 kcal/mol

Reactant: CP(C)COC(=S)CCl
Product: CP(C)CO.S=C=CCl
Barrier: 78.9 ± 0.6 kcal/mol
Reaction energy: 37.8 ± 0.6 kcal/mol